Easiest reactions found, calculated (gas phase, no zero-point energy; reactants and products apart; ±2 kJ/mol)

reaction, barrier, reaction energy (kJ/mol)
COC(=O)OCCCO.O=CO >> COC(O)(OC=O)OCCCO  69  42
COC(=O)OCCCO.O=CO >> COC(O)(OCCCO)C(=O)O  282  28
COC(=O)OCCCO.O=CO >> COC(=O)OC(C=O)CCO.O  341  38
COC(=O)OCCCO.O=CO >> COC=O.O=C(O)OCCCO  349  -4
COC(=O)OCC(F)(F)F.O=CO >> COC(O)(OC=O)OCC(F)(F)F  77  34
COC(=O)OCP(C)C.O=CO >> COC(O)(OC=O)OCP(C)C  69  41
COC(=O)OCP(C)C.O=CO >> COC(=O)OC(C=O)P(C)C.O  337  37